Addition, calculated reaction energy and barrier (gas phase, no zero-point energy; relative to separate molecules; closed-shell steps only)

(reaction energy, barrier; kcal/mol)
CN(C)C.[SiH3]C1C=CCC1 | CN(C)C[C@@H]1CC[C@@H]([SiH3])C1 | -21.7 ± 0.7 | 91.6 ± 0.7
Cl.Clc1ccc(C2C=CCC2)cc1 | Clc1ccc([C@@H]2CCC[C@H]2Cl)cc1 | -17.1 ± 0.9 | 36.1 ± 0.9
N#CCC1C=CCC1.P | N=C(P)CC1C=CCC1 | -3.6 ± 0.6 | 54.6 ± 0.6
CC(=O)OC1C=CCC1.O=CO | CC(=O)O[C@@H]1CC[C@@H](OC=O)C1 | -15.8 ± 0.5 | 47.2 ± 0.5
ClCC=C1NN1.N#CN1NNC1=S | N#CN1NN=C1SC1(CCCl)NN1 | -27.8 ± 0.9 | 27.6 ± 0.9
COC(=O)C1C=CCC1.O=CO | COC(=O)[C@@H]1CC=C[C@H]1C(O)O | -4.8 ± 0.5 | 41.1 ± 0.5
C#[N+][O-].CC1C=CCC1 | CC1(/C=N\O)C=CCC1 | -33.2 ± 0.6 | 48.9 ± 2.1
BO.C=CC1C=CCC1 | BO[C@@H](C)[C@H]1C=CCC1 | -17.6 ± 0.6 | 52.6 ± 0.6
NC1C=CCC1.P | N[C@@H]1CC[C@H](P)C1 | -22.3 ± 0.5 | 46.6 ± 0.5
ClCC1C=CCC1.NO | NO[C@@H]1CC[C@@H](CCl)C1 | -17.1 ± 0.6 | 51.3 ± 0.6
BO.O=CC1C=CCC1 | BO[C@@H]1CC[C@@H](C=O)C1 | -14.8 ± 0.6 | 50.0 ± 0.6
C=CC1C=CCC1.[SiH4] | C=C[C@@H]1CCC[C@H]1[SiH3] | -27.4 ± 0.6 | 52.6 ± 0.6
CC1C=CCC1.c1ccncc1 | C[C@@H]1C=C[C@H]([C@@H]2C=CCC=N2)C1 | 7.7 ± 0.8 | 72.3 ± 0.9
C=C(Cl)OO.ClC#CC1NS1 | CC(Cl)(OO)C(Cl)=C=C1NS1 | -29.0 ± 0.8 | 40.6 ± 0.8
CS.FC1C=CCC1 | CS[C@@H]1CC[C@@H](F)C1 | -22.8 ± 0.6 | 42.7 ± 0.6
CC(=O)OC1C=CCC1.CCO | CCO[C@@](C)(O)O[C@H]1C=CCC1 | 1.4 ± 0.5 | 39.0 ± 0.5
C1=CC(C2CC2)CC1.C=COC | COCCC1C=C(C2CC2)CC1 | -22.3 ± 0.5 | 39.9 ± 0.5
FC1C=CCC1.O=CO | OC(O)[C@@H]1C=CC[C@H]1F | -3.5 ± 0.6 | 44.3 ± 0.6
C=CC1C=CCC1.Cl | ClCCC1C=CCC1 | -19.1 ± 0.6 | 41.4 ± 0.6
C#CC(C)(O)Br.CC(F)=C=C=O | C=C(F)C(=C=O)C(=C)C(C)(O)Br | -48.5 ± 0.8 | 28.2 ± 0.9
C=P.O=C(O)C1C=CCC1 | CPC1C=C(C(=O)O)CC1 | -31.8 ± 0.7 | 19.9 ± 0.7
C#N.CC(=O)C1C=CCC1 | C/C(OC=N)=C1/C=CCC1 | -2.7 ± 0.7 | 36.5 ± 0.7
CC1C=CCC1.[SiH4] | C[C@@H]1CC[C@@H]([SiH3])C1 | -27.2 ± 0.5 | 52.6 ± 0.5
NC(=O)C1C=CCC1.P | NC(=O)[C@@H]1CC[C@H](P)C1 | -22.7 ± 0.6 | 47.0 ± 0.6
C=C/C=C/OC.ClCC1C=CCC1 | C/C=C\[C@@H](OC)[C@@H](Cl)[C@H]1C=CCC1 | -18.9 ± 0.9 | 52.0 ± 0.9